Easiest reactions found, calculated (electronic energies, gas phase; reactants and products apart; closed-shell steps only; from a machine-learned potential)

Reactions of BrOC1=C2CC21.NC1=COC1=O

| product | reaction energy (kcal/mol) | barrier (kcal/mol) |
|---|---|---|
| N[C@@H]1C(=O)O[C@H]1[C@]1(OBr)C2=C[C@@H]21 | -36.1 ± 0.8 | 10.8 ± 0.9 |

Reactions of C[C@@H]1NCC[C@@H](O)N1

| product | reaction energy (kcal/mol) | barrier (kcal/mol) |
|---|---|---|
| CC(N)NCCC=O | 10.7 ± 0.6 | 43.0 ± 0.6 |
| CC1N=CCCN1.O | 12.6 ± 0.6 | 52.1 ± 0.6 |
| C/C=N/C(O)CCN | 11.7 ± 0.6 | 59.2 ± 0.6 |

Reactions of CC1(C=S)CC=CC(Cl)=CO1

| product | reaction energy (kcal/mol) | barrier (kcal/mol) |
|---|---|---|
| CC1=CSC(Cl)(C=O)C=CC1 | -8.4 ± 0.8 | 24.9 ± 0.8 |
| CC1(C=S)C=CC=C(Cl)CO1 | 4.4 ± 0.8 | 38.1 ± 0.8 |
| C=C(C=S)C/C=C\C(Cl)C=O | 5.0 ± 0.8 | 39.9 ± 0.8 |
| C=CC/C(Cl)=C\OC(=C)C=S | 21.3 ± 0.8 | 52.7 ± 0.8 |
| C[C@@]12C=C[C@@H](SC1)C(Cl)=CO2 | -10.6 ± 0.8 | 56.1 ± 0.8 |

Reactions of CC1=C(CSC#N)C1

| product | reaction energy (kcal/mol) | barrier (kcal/mol) |
|---|---|---|
| C=C1CC1(C)N=C=S | -14.6 ± 0.6 | 21.9 ± 0.6 |
| CC1=CC12CSC2=N | 0.1 ± 0.6 | 51.0 ± 0.6 |

Reactions of CCNC1=C2OCNC2C1

| product | reaction energy (kcal/mol) | barrier (kcal/mol) |
|---|---|---|
| C=C(NCC)C1=CNCO1 | -23.8 ± 0.7 | 22.1 ± 0.7 |
| CCNC1=C2OC[NH2+]C2[CH-]1 | 47.7 ± 0.7 | 62.0 ± 0.7 |
| C=C.NC1=C2OCNC2C1 | 20.8 ± 0.7 | 80.8 ± 0.7 |
| CCN=C=C1OCNC1C | -12.7 ± 0.7 | 91.5 ± 0.7 |

Reactions of C[C@@H]1[C@@H]2O[C@]12N(C)CO

| product | reaction energy (kcal/mol) | barrier (kcal/mol) |
|---|---|---|
| C/C=C(/C=O)N(C)CO | -58.0 ± 0.6 | 4.2 ± 0.6 |
| C/C=C/C(=O)N(C)CO | -75.0 ± 0.6 | 18.4 ± 0.6 |

Reactions of CC1(CF)CCNO1

| product | reaction energy (kcal/mol) | barrier (kcal/mol) |
|---|---|---|
| CC1(CF)CC[NH+]1[O-] | 28.8 ± 0.6 | 57.1 ± 2.1 |
| CC1(F)CCNOC1 | -1.9 ± 0.6 | 69.2 ± 0.6 |
| C=C(CF)CCNO | 15.1 ± 0.6 | 69.4 ± 0.6 |
| C/C(=C\F)CCNO | 13.1 ± 0.6 | 72.5 ± 0.6 |
| C/C(=C/F)CCNO | 14.0 ± 0.6 | 72.8 ± 0.6 |
| CCC1(F)CCNO1 | -9.9 ± 0.6 | 80.5 ± 0.6 |
| C=NOC(C)(C)CF | 5.7 ± 0.6 | 90.8 ± 2.1 |

Reactions of FC(=S)C=C1CC1

| product | reaction energy (kcal/mol) | barrier (kcal/mol) |
|---|---|---|
| C=C1C=C(F)SC1 | -25.2 ± 0.5 | 28.1 ± 0.5 |
| F/C(S)=C/C1=CC1 | 23.4 ± 0.5 | 41.9 ± 0.5 |
| C=C(C=C=S)CF | -7.0 ± 0.5 | 48.9 ± 0.5 |
| FC1(C=C=S)CC1 | 2.5 ± 0.5 | 60.3 ± 0.5 |
| F.S=C=C=C1CC1 | 31.7 ± 0.5 | 65.8 ± 0.5 |

Reactions of CC(C)C[OH+]C(C)(C)C

| product | reaction energy (kcal/mol) | barrier (kcal/mol) |
|---|---|---|
| CCC(C)[OH+]C(C)(C)C | -2.4 ± 0.4 | 31.9 ± 0.4 |

Reactions of C/C(C#N)=C(\F)N1CC1

| product | reaction energy (kcal/mol) | barrier (kcal/mol) |
|---|---|---|
| C/C=N/C(F)=C(/C)C#N | -20.5 ± 0.6 | 51.7 ± 2.1 |
| CC1=C=NCCN=C1F | 10.6 ± 0.6 | 67.8 ± 0.7 |

Reactions of C=CO[C@@H](C)[C@H](C#N)CC

| product | reaction energy (kcal/mol) | barrier (kcal/mol) |
|---|---|---|
| C/C=C(\C#N)CC.CC=O | 4.0 ± 0.7 | 47.8 ± 0.7 |
| C=CC(C#N)CC.CC=O | 9.7 ± 0.7 | 50.7 ± 0.7 |
| CCC1=C=NCCOC1C | 32.0 ± 0.7 | 65.3 ± 0.7 |
| C=C.C=COC(C)C=C=N | 54.5 ± 0.7 | 74.0 ± 0.7 |
| C#N.C=CO/C(C)=C\CC | 29.1 ± 0.7 | 97.9 ± 0.7 |
| C=C.CCC(C#N)C(C)=O | 7.1 ± 0.7 | 105.0 ± 2.1 |

Reactions of C=CC(/N=C\F)C(C)C

| product | reaction energy (kcal/mol) | barrier (kcal/mol) |
|---|---|---|
| F.[C-]#[N+]C(C=C)C(C)C | 14.6 ± 0.6 | 48.3 ± 0.6 |
| C=C/C=N\CF.C=CC | 29.3 ± 0.6 | 62.3 ± 0.6 |
| C=CC=C(C)C.N=CF | 13.2 ± 0.6 | 74.8 ± 0.6 |
| C#C.CC(C)/C=N\CF | 45.9 ± 0.6 | 76.7 ± 0.7 |